Calculated reactions, lowest barriers found (gas phase, electronic energies)

BN/C(=C/C)C(=C=C=C)N=C

| product | barrier (kcal/mol) | reaction energy (kcal/mol) |
|---|---|---|
| B/[NH+]=C1/C(=C=C=C)[N-]CC1C | 38.1 ± 2.1 | 11.7 ± 2.2 |
| BNC1(C=C)C(C=C)=C1N=C | 44.0 ± 0.8 | 9.9 ± 0.8 |
| BN1CN=C(C=C=C)/C1=C\C | 99.2 ± 0.8 | -26.1 ± 0.8 |